Calculated reaction path (gas phase, no zero-point energy; from a machine-learned potential, ±0.03 eV)

C/C(Cl)=C(\Cl)SOCN → C=O.CC(N)(Cl)C(=S)Cl (loss of formaldehyde)

Reactant (Å):
C 0.325 -1.671 2.392
C 0.353 -1.461 0.917
Cl 1.792 -2.055 0.151
C -0.594 -0.893 0.158
Cl -2.024 -0.253 0.890
S -0.563 -0.880 -1.594
O -1.242 0.565 -1.959
C -0.302 1.665 -2.025
N 0.293 1.941 -0.766
H -0.612 -1.325 2.814
H 0.458 -2.727 2.621
H 1.149 -1.127 2.855
H 0.466 1.409 -2.753
H -0.923 2.474 -2.405
H -0.124 2.699 -0.255
H 1.295 2.009 -0.785

Transition state (Å), 1.32 eV above it:
C 0.365 -0.533 1.895
C 0.173 -0.738 0.417
Cl 1.650 -1.403 -0.296
C -1.043 -1.270 -0.098
Cl -2.447 -0.893 0.949
S -1.272 -1.151 -1.749
O -1.136 0.586 -2.018
C 0.133 1.018 -1.679
N 0.285 0.982 -0.190
H -0.418 0.101 2.302
H 0.298 -1.504 2.382
H 1.344 -0.106 2.097
H 0.915 0.373 -2.084
H 0.266 2.043 -2.026
H -0.514 1.444 0.238
H 1.148 1.422 0.118

Product (Å), at -0.01 eV:
C 0.285 -1.085 1.926
C 0.303 -0.503 0.515
Cl 1.746 -1.158 -0.313
C -0.968 -0.932 -0.231
Cl -2.361 -0.106 0.434
S -1.118 -1.993 -1.412
O -1.239 1.382 -2.688
C -0.075 1.569 -2.435
N 0.421 0.942 0.445
H -0.564 -0.683 2.476
H 0.213 -2.170 1.895
H 1.208 -0.806 2.433
H 0.667 0.759 -2.476
H 0.303 2.563 -2.154
H -0.354 1.370 0.938
H 1.279 1.220 0.904

Changing bonds at start, saddle and product (Å; atoms numbered as listed): S6-O7 1.64, 1.76, 3.61; C8-N9 1.42, 1.50, 2.99; C2-N9 3.80, 1.83, 1.45


CCCOCC1(F)CC1 → C/C=C(/F)COCCC

Reactant (Å):
C 1.927 -0.266 3.094
C 1.619 -0.073 1.615
C 0.213 0.468 1.421
O -0.098 0.792 0.080
C -0.378 -0.338 -0.713
C -0.696 0.106 -2.098
F 0.409 0.586 -2.758
C -1.678 -0.633 -2.939
C -1.984 0.764 -2.425
H 1.854 0.678 3.632
H 2.931 -0.658 3.241
H 1.226 -0.964 3.553
H 2.322 0.630 1.167
H 1.737 -1.022 1.089
H 0.104 1.398 1.980
H -0.524 -0.244 1.815
H -1.245 -0.879 -0.310
H 0.471 -1.027 -0.744
H -1.429 -0.723 -3.985
H -2.200 -1.472 -2.505
H -1.945 1.568 -3.143
H -2.703 0.877 -1.630

Transition state (Å), 3.01 eV above it:
C 2.494 0.817 2.448
C 1.984 0.532 1.043
C 0.488 0.776 0.937
O -0.042 0.415 -0.328
C -0.322 -0.983 -0.414
C -0.827 -1.326 -1.754
F 0.114 -1.729 -2.646
C -2.027 -0.821 -2.304
C -3.109 -0.168 -1.551
H 2.264 1.839 2.752
H 3.573 0.687 2.510
H 2.035 0.144 3.173
H 2.491 1.165 0.313
H 2.208 -0.501 0.773
H 0.275 1.837 1.065
H -0.041 0.232 1.729
H -1.092 -1.233 0.329
H 0.571 -1.575 -0.206
H -1.882 0.322 -2.471
H -2.297 -1.235 -3.269
H -2.882 0.356 -0.637
H -4.043 0.017 -2.054

Product (Å), at -0.33 eV:
C 2.725 0.562 2.458
C 2.142 0.201 1.098
C 0.820 0.912 0.869
O 0.265 0.679 -0.413
C -0.385 -0.572 -0.500
C -0.859 -0.781 -1.892
F 0.154 -1.111 -2.726
C -2.089 -0.699 -2.385
C -3.310 -0.304 -1.620
H 2.903 1.634 2.533
H 3.672 0.054 2.628
H 2.047 0.280 3.263
H 2.828 0.485 0.301
H 2.004 -0.880 1.032
H 0.969 1.990 0.935
H 0.097 0.629 1.644
H -1.227 -0.611 0.197
H 0.299 -1.389 -0.251
H -3.786 0.553 -2.095
H -2.205 -0.921 -3.438
H -3.087 -0.029 -0.593
H -4.041 -1.113 -1.607

Changing bonds at start, saddle and product (Å; atoms numbered as listed): C6-C9 1.48, 2.57, 2.51; C8-H19 1.08, 1.16, 2.13; C9-H19 2.22, 1.61, 1.09


CC(=S)C(S)(/C=C/N)[SiH2]F → CC(=S)[C@@]1([SiH2]F)C[C@H](N)S1

Reactant (Å):
C -2.109 0.671 0.109
C -1.433 -0.672 0.130
S -2.223 -2.028 0.565
C -0.009 -0.692 -0.336
S 0.737 -2.352 0.010
C 0.838 0.451 0.148
C 0.928 0.750 1.450
N 1.598 1.830 1.994
Si -0.024 -0.835 -2.218
F -0.630 0.495 -2.864
H -1.823 1.239 -0.777
H -1.790 1.252 0.975
H -3.186 0.544 0.144
H 1.982 -1.917 -0.241
H 1.390 1.037 -0.580
H 0.396 0.144 2.176
H 1.955 1.693 2.924
H 2.262 2.282 1.387
H -0.870 -1.960 -2.622
H 1.368 -0.927 -2.681

Transition state (Å), 1.80 eV above it:
C -1.965 0.822 0.121
C -1.465 -0.601 0.111
S -2.400 -1.853 0.564
C -0.084 -0.782 -0.405
S 0.783 -2.396 -0.181
C 0.989 0.189 0.094
C 0.975 0.501 1.464
N 1.647 1.492 2.029
Si -0.059 -0.955 -2.272
F -0.773 0.335 -2.929
H -1.691 1.329 -0.805
H -1.509 1.375 0.946
H -3.042 0.844 0.248
H 1.755 -0.788 0.095
H 1.367 0.960 -0.576
H 0.462 -0.176 2.139
H 1.740 1.551 3.025
H 2.146 2.161 1.469
H -0.851 -2.114 -2.681
H 1.323 -0.890 -2.762

Product (Å), at -0.21 eV:
C -2.325 1.295 -0.528
C -1.900 -0.068 -0.064
S -2.951 -1.262 0.273
C -0.429 -0.279 -0.016
S 0.207 -1.630 1.064
C 0.457 0.784 0.679
C 1.332 -0.180 1.496
N 2.704 -0.207 1.108
Si 0.204 -0.886 -1.672
F -0.240 0.098 -2.848
H -1.897 1.502 -1.510
H -1.950 2.061 0.154
H -3.407 1.361 -0.581
H 1.039 1.425 0.016
H -0.139 1.415 1.335
H 1.278 -0.014 2.567
H 3.237 -0.849 1.676
H 2.815 -0.476 0.140
H -0.359 -2.212 -1.943
H 1.676 -0.871 -1.651

Changing bonds at start, saddle and product (Å; atoms numbered as listed): S5-H14 1.34, 1.90, 3.33; S5-C7 3.43, 3.34, 1.88; C6-H14 2.66, 1.24, 1.09